Calculated reactions and barriers (gas phase, electronic energies; reactants and products apart; ±2 kJ/mol)

reactant: CC/[CH:1]=[CH:2]\C#N.[FH:3]
product: CC[CH:1]([CH2:2]C#N)[F:3]
bonds: broken F3-H4; formed C1-F3, C2-H4
reaction energy: -55 kJ/mol
barrier: 190 kJ/mol

reactant: CC/[CH:1]=[CH:2]\C#N.[FH:3]
product: CC[CH2:1][CH:2](C#N)[F:3]
bonds: broken F3-H4; formed C1-H4, C2-F3
reaction energy: -27 kJ/mol
barrier: 244 kJ/mol

reactant: CC/[CH:1]=C\C#[N:2].[FH:3]
product: CC[CH:1](C=C=[NH:2])[F:3]
bonds: broken F3-H4; formed C1-F3, N2-H4
reaction energy: 55 kJ/mol
barrier: 255 kJ/mol

reactant: C(=C\[C:1]#[N:2])/Oc1ccccc1.[FH:3]
product: C(=C\[C:1](=[NH:2])[F:3])/Oc1ccccc1
bonds: broken F3-H4; formed C1-F3, N2-H4
reaction energy: -21 kJ/mol
barrier: 183 kJ/mol

reactant: FC/C=C\[C:1]#[N:2].[FH:3]
product: FC/C=C\[C:1](=[NH:2])[F:3]
bonds: broken F3-H4; formed C1-F3, N2-H4
reaction energy: -20 kJ/mol
barrier: 198 kJ/mol

reactant: N#C/[CH:2]=[CH:1]\CF.[FH:3]
product: N#C[CH2:2][CH:1](CF)[F:3]
bonds: broken F3-H4; formed C1-F3, C2-H4
reaction energy: -58 kJ/mol
barrier: 202 kJ/mol

reactant: N#C/[CH:2]=[CH:1]\CF.[FH:3]
product: N#C[CH:2]([CH2:1]CF)[F:3]
bonds: broken F3-H4; formed C1-H4, C2-F3
reaction energy: -40 kJ/mol
barrier: 242 kJ/mol

reactant: FC/[CH:1]=C\C#[N:2].[FH:3]
product: FC[CH:1](C=C=[NH:2])[F:3]
bonds: broken F3-H4; formed C1-F3, N2-H4
reaction energy: 50 kJ/mol
barrier: 255 kJ/mol

reactant: C(=C\[C:1]#[N:2])/C1CO1.[FH:3]
product: C(=C\[C:1](=[NH:2])[F:3])/C1CO1
bonds: broken F3-H4; formed C1-F3, N2-H4
reaction energy: -22 kJ/mol
barrier: 194 kJ/mol

reactant: N#C/[CH:2]=[CH:1]/C1CO1.[FH:3]
product: N#C[CH2:2][C@H:1]([C@H]1CO1)[F:3]
bonds: broken F3-H4; formed C1-F3, C2-H4
reaction energy: -49 kJ/mol
barrier: 208 kJ/mol

reactant: N#C/[CH:2]=[CH:1]/C1CO1.[FH:3]
product: N#C[C@@H:2]([CH2:1][C@H]1CO1)[F:3]
bonds: broken F3-H4; formed C1-H4, C2-F3
reaction energy: -28 kJ/mol
barrier: 248 kJ/mol

reactant: C(=C\[C:1]#[N:2])/C1CO1.[FH:3]
product: C(=C\[CH:1]=[N:2]\[F:3])/C1CO1
bonds: broken F3-H4; formed C1-H4, N2-F3
reaction energy: 173 kJ/mol
barrier: 376 kJ/mol

reactant: CO/[CH:1]=[CH:2]\C#N.[FH:3]
product: CO[CH:1]([CH2:2]C#N)[F:3]
bonds: broken F3-H4; formed C1-F3, C2-H4
reaction energy: -69 kJ/mol
barrier: 155 kJ/mol

reactant: CO/[CH:1]=C\C#[N:2].[FH:3]
product: CO[CH:1](C=C=[NH:2])[F:3]
bonds: broken F3-H4; formed C1-F3, N2-H4
reaction energy: 43 kJ/mol
barrier: 225 kJ/mol

reactant: CO/[CH:1]=[CH:2]\C#N.[FH:3]
product: CO[CH2:1][CH:2](C#N)[F:3]
bonds: broken F3-H4; formed C1-H4, C2-F3
reaction energy: -5 kJ/mol
barrier: 277 kJ/mol

reactant: CS(=O)(/C=[CH:1]/C#N)=[O:2].[FH:3]
product: CS(=O)(=C[CH:1](C#N)[F:3])[OH:2]
bonds: broken F3-H4; formed C1-F3, O2-H4
reaction energy: 125 kJ/mol
barrier: 155 kJ/mol

reactant: CS(=O)(=O)/C=C/[C:1]#[N:2].[FH:3]
product: CS(=O)(=O)/C=C/[C:1](=[NH:2])[F:3]
bonds: broken F3-H4; formed C1-F3, N2-H4
reaction energy: -22 kJ/mol
barrier: 211 kJ/mol

reactant: C[S:2](=O)(/[CH:1]=C/C#N)=[O:3].[FH:4]
product: C[S:2](=O)[OH:3].N#C/C=[CH:1]/[F:4]
bonds: broken C1-S2, F4-H5; formed C1-F4, O3-H5
reaction energy: 54 kJ/mol
barrier: 218 kJ/mol

reactant: CS(=O)(=O)/[CH:1]=[CH:2]/C#N.[FH:3]
product: CS(=O)(=O)[CH:1]([CH2:2]C#N)[F:3]
bonds: broken F3-H4; formed C1-F3, C2-H4
reaction energy: -50 kJ/mol
barrier: 219 kJ/mol

reactant: CS(=O)(=O)/[CH:1]=[CH:2]/C#N.[FH:3]
product: CS(=O)(=O)[CH2:1][CH:2](C#N)[F:3]
bonds: broken F3-H4; formed C1-H4, C2-F3
reaction energy: -44 kJ/mol
barrier: 227 kJ/mol